Loss of ethanol, calculated barrier (gas phase, electronic energies; closed-shell steps only; from a machine-learned potential)

barrier in eV
CCOC(C)(N)CC → CCC(C)=N.CCO: 2.27 ± 0.02
CCOC(C)(N)CC → C=C(N)CC.CCO: 2.49 ± 0.02
C=C(C[SiH3])OCC → C=C=C[SiH3].CCO: 3.29 ± 0.02
CCOCC(O)(O)CC → CCCC(=O)O.CCO: 3.30 ± 0.02
C#C[C@@H]1CCCN[Si@H]1CCO → C#CC1CCCN=[SiH]1.CCO: 4.03 ± 0.03
CCSCC(=N)C(C)O → CCO.CCSCC#N: 4.27 ± 0.09